[1,5] shift of a group: 12 computed examples (electronic energies, gas phase; closed-shell steps only)

(barrier, reaction energy; kJ/mol)
- S=NC1=C2NCC2(Br)CC1 → BrS/N=C1\CCC2=C1NC2: 210 ± 9, -33 ± 9
- CCN=C=C=C1C=NOC1C → CCN=C=C1/C(=C/N=O)C1C: 254 ± 3, 161 ± 3
- CC1=C=C(S)C2=C(CC2)C1 → CC12CC#CC(S)=C1CC2: 309 ± 3, 52 ± 3
- CNC(=O)C#CC#CO → CNC(O)=C=C=C=C=O: 278 ± 3, -25 ± 3
- C#C/C=C/C(Cl)OC=C → C=CO/C=C/C=C=CCl: 221 ± 3, 2 ± 3
- CC(=O)C1=C(C)NC1 → CC(=N)C1=C(C)OC1: 179 ± 2, 33 ± 2
- C=C=C=C(C)SCN → CC(=S)C#CCCN: 223 ± 2, -37 ± 2
- CC1=CC=NC(Cl)C(Cl)=C1 → CC1=CC(Cl)=CN=CC1Cl: 114 ± 3, -2 ± 3
- C=C1SCN=C1Br → C=N/C(Br)=C1/CS1: 244 ± 2, 147 ± 2
- C=COC(/C=C/C(C)=O)C(=O)OC → C=CO/C=C/C=C(/C)OC(=O)OC: 299 ± 2, 23 ± 2
- C=C/N=C(/CN=C)NC → C=NCC(=N)/N=C\CC: 283 ± 3, -29 ± 3
- NNC1=CCC(Cl)C1=C=S → C=C/C(NN)=C1/C(=S)C1Cl: 272 ± 9, 131 ± 3